Computed reactions and barriers (gas phase, no zero-point energy; relative to the pair in contact; products in contact; closed-shell steps only; machine-learned potential)

O=C/C=[CH:1]/C(F)F.[BH4-:2]>>[BH3:2].[O-]/C=C\[CH2:1]C(F)F
broken B2–H3; formed C1–H3
Ea = 13 ± 1 kcal/mol, ΔE = 9 ± 1 kcal/mol

F[CH:2](F)/C=C/C=[O:1].[BH4-:3]>>F[C:2](F)=C/C=C\[OH:1].[BH4-:3]
broken C2–H4, B3–H5; formed O1–H5, H4–B3
Ea = 41 ± 1 kcal/mol, ΔE = 6 ± 1 kcal/mol

FC(F)/C=C/[CH:1]=[O:2].[BH4-:3]>>FC(F)/C=C/[CH:1]([OH:2])[BH3-:3]
broken B3–H4; formed C1–B3, O2–H4
Ea = 44 ± 1 kcal/mol, ΔE = -17 ± 1 kcal/mol

O=C/[CH:2]=[CH:1]/C(F)F.[BH4-:3]>>O=C[C@@H:2]1[C@@H:1](C(F)F)[BH2-:3]1.[H:4][H:5]
broken B3–H4, B3–H5; formed C1–B3, C2–B3, H4–H5
Ea = 55 ± 1 kcal/mol, ΔE = -15 ± 1 kcal/mol

O=[CH:2]/[CH:1]=C/C(F)F.[BH4-:3]>>FC(F)C=[CH2:1].O=[CH:2][BH3-:3]
broken C1–C2, B3–H4; formed C1–H4, C2–B3
Ea = 60 ± 1 kcal/mol, ΔE = -6 ± 1 kcal/mol

FC(F)/C=C/C=[O:1].[BH4-:2]>>FC(F)/C=C/[CH-][O:1][BH2:2].[H:3][H:4]
broken B2–H3, B2–H4; formed O1–B2, H3–H4
Ea = 64 ± 2 kcal/mol, ΔE = 8 ± 1 kcal/mol

---

NCc1cc[c:1]([F:2])cc1.[Cl-:3]>>NCc1cc[c:1]([Cl:3])cc1.[F-:2]
broken C1–F2; formed C1–Cl3
Ea = 49 ± 1 kcal/mol, ΔE = 21 ± 1 kcal/mol

---

C=C[CH:1]=O.O=[N:2][O-:3]>>C=C[C:1](=O)[O-:3].O=[NH:2]
broken C1–H4, N2–O3; formed C1–O3, H4–N2
Ea = 39 ± 1 kcal/mol, ΔE = -19 ± 2 kcal/mol

---

C[S-:4].[CH2:1]([NH2:2])[Cl:3]>>C[SH:4].[CH2:1]=[NH:2].[Cl-:3]
broken C1–Cl3, N2–H5; formed H5–S4
Ea = 3 ± 1 kcal/mol, ΔE = -11 ± 1 kcal/mol

C[S-:3].N[CH2:1][Cl:2]>>C[S:3][CH2:1]N.[Cl-:2]
broken C1–Cl2; formed C1–S3
Ea = 13 ± 1 kcal/mol, ΔE = -22 ± 1 kcal/mol

---

CC(=O)C/[CH:1]=C/C=[O:2].[CH2:3]=[NH2+:4]>>CC(=O)C[CH:1]1C=C[O:2][CH2:3][NH2+:4]1
formed C1–N4, O2–C3
Ea = 23 ± 1 kcal/mol, ΔE = -12 ± 1 kcal/mol

CC(=O)C/C=C/[CH:1]=O.[CH2:2]=[NH2+:3]>>CC(=O)C/C=C/[C:1](=O)[NH2+:3][CH3:2]
broken C1–H4; formed C1–N3, H4–C2
Ea = 36 ± 1 kcal/mol, ΔE = -6 ± 1 kcal/mol

---

[Br-].[CH3:1][NH2:2]>>[Br-].[CH2:1]=[NH:2].[H:3][H:4]
broken C1–H3, N2–H4; formed H3–H4
Ea = 83 ± 1 kcal/mol, ΔE = 28 ± 1 kcal/mol

---

N#[C-:2].O=C/C=C\[CH2:1]c1ccccc1>>N#[CH:2].[O-]/C=C\C=[CH:1]\c1ccccc1
broken C1–H3; formed H3–C2
Ea = 12 ± 1 kcal/mol, ΔE = -14 ± 1 kcal/mol

N#[C-:2].O=C/C=C\Cc1cccc[cH:1]1>>N#[C:2][CH:1]1C=C[CH-]C=C1C/C=C\C=O
formed C1–C2
Ea = 34 ± 1 kcal/mol, ΔE = 25 ± 1 kcal/mol

N#[C-:3].O=C/C=[CH:1]\[CH2:2]c1ccccc1>>N#[C:3][CH2:2]c1ccccc1.O=CC=[CH-:1]
broken C1–C2; formed C2–C3
Ea = 97 ± 1 kcal/mol, ΔE = 32 ± 1 kcal/mol

---

C=[C:1](/C=C/C=O)[CH3:2].[Cl-:3]>>C=[C:1]=C/C=C/[O-].[CH3:2][Cl:3]
broken C1–C2; formed C2–Cl3
Ea = 99 ± 1 kcal/mol, ΔE = 52 ± 1 kcal/mol

C[C:2](/[CH:1]=C/C=O)=[CH2:3].[Cl-]>>C[C:2]#[CH:3].O=CC=[CH2:1].[Cl-]
broken C1–C2, C3–H4; formed C1–H4
Ea = 118 ± 1 kcal/mol, ΔE = 39 ± 1 kcal/mol

---

CC(/C=C\C=O)=[CH2:1].[BH4-:2]>>CC(=C/C=C\[O-])[CH3:1].[BH3:2]
broken B2–H3; formed C1–H3
Ea = 12 ± 1 kcal/mol, ΔE = 3 ± 1 kcal/mol

C=C(C)/[CH:1]=C\C=O.[BH4-:2]>>C=C(C)[CH2:1]/C=C\[O-].[BH3:2]
broken B2–H3; formed C1–H3
Ea = 14 ± 1 kcal/mol, ΔE = 9 ± 1 kcal/mol

---

NCc1ccc([C:1](F)(F)[F:2])cc1.[Cl-:3]>>NCc1ccc([C:1](F)(F)[Cl:3])cc1.[F-:2]
broken C1–F2; formed C1–Cl3
Ea = 84 ± 1 kcal/mol, ΔE = 46 ± 1 kcal/mol

NCc1cc[c:1]([C:2](F)(F)F)cc1.[Cl-:3]>>F[C-:2](F)F.NCc1cc[c:1]([Cl:3])cc1
broken C1–C2; formed C1–Cl3
Ea = 86 ± 1 kcal/mol, ΔE = 62 ± 1 kcal/mol

---

C[O-:2].NCS(=O)[CH3:1]>>C[OH:2].NCS([O-])=[CH2:1]
broken C1–H3; formed H3–O2
Ea = 3 ± 1 kcal/mol, ΔE = -1 ± 1 kcal/mol

CS(=O)[CH2:1]N.C[O-:2]>>C/S([O-])=[CH:1]/N.C[OH:2]
broken C1–H3; formed H3–O2
Ea = 7 ± 1 kcal/mol, ΔE = 6 ± 1 kcal/mol

C[O-:4].C[S:3](=O)[CH2:1][NH2:2]>>C[OH:4].C[S:3][O-].[CH2:1]=[NH:2]
broken C1–S3, N2–H5; formed H5–O4
Ea = 8 ± 1 kcal/mol, ΔE = -1 ± 1 kcal/mol

C[O-:3].C[S:2](=O)[CH2:1]N>>C[O:3][CH2:1]N.C[S:2][O-]
broken C1–S2; formed C1–O3
Ea = 30 ± 1 kcal/mol, ΔE = -10 ± 1 kcal/mol

C[O-:3].NC[S:1](=O)[CH3:2]>>C[O:3][CH3:2].NC[S:1][O-]
broken S1–C2; formed C2–O3
Ea = 51 ± 1 kcal/mol, ΔE = -7 ± 1 kcal/mol

---

C[O-:2].O=C/C=C/C=[CH2:1]>>C[O:2][CH2:1]/C=C\C=C/[O-]
formed C1–O2
Ea = 7 ± 1 kcal/mol, ΔE = -28 ± 1 kcal/mol

C[O-:2].O=C/C=C/C=[CH2:1]>>C[O:2][CH2:1]/C=C/C=C\[O-]
formed C1–O2
Ea = 9 ± 1 kcal/mol, ΔE = -28 ± 1 kcal/mol